Computed reactions and their energies (gas phase, electronic energies; reactants and products apart; closed-shell steps only; from a machine-learned potential, ±0.6 kcal/mol)

Reactant: CCN1CCN(C)C1C
Product: C=CN(C)CCNCC
Reaction energy: +11.0 kcal/mol

---

Reactant: CC(S)C1=C(N)CC1
Product: C/C=C1\CCC1=N.S
Reaction energy: +16.5 kcal/mol

Reactant: CC(S)C1=C(N)CC1
Product: C/C=C1/CCC1=N.S
Reaction energy: +16.4 kcal/mol

Reactant: CC(S)C1=C(N)CC1
Product: C=C(N)C(=C)C(C)S
Reaction energy: -4.7 kcal/mol

Reactant: CC(S)C1=C(N)CC1
Product: C[C@@H](S)[C@@H]1CCC1=N
Reaction energy: -3.4 kcal/mol

Reactant: CC(S)C1=C(N)CC1
Product: C/C=C1/CC=C1N.S
Reaction energy: +22.0 kcal/mol

Reactant: CC(S)C1=C(N)CC1
Product: CCC(=C=N)C(C)S
Reaction energy: +2.1 kcal/mol

---

Reactant: CBS/C=N\CC
Product: CBN(C=S)CC
Reaction energy: -14.8 kcal/mol

Reactant: CBS/C=N\CC
Product: C[BH2-]/[S+]=C\N=C\C
Reaction energy: +33.9 kcal/mol

Reactant: CBS/C=N\CC
Product: CBS.[C-]#[N+]CC
Reaction energy: +20.0 kcal/mol

Reactant: CBS/C=N\CC
Product: C/C=[N+](/B[S-])CC
Reaction energy: -7.6 kcal/mol

Reactant: CBS/C=N\CC
Product: C=C.CBSC=N
Reaction energy: +22.6 kcal/mol

---

Reactant: O=C(Br)[C@@]12CC[C@@H]1N2
Product: [O-]/C(Br)=C1/CCC=[NH+]1
Reaction energy: -16.3 kcal/mol

Reactant: O=C(Br)[C@@]12CC[C@@H]1N2
Product: CCC1N=C1C(=O)Br
Reaction energy: +6.3 kcal/mol

Reactant: O=C(Br)[C@@]12CC[C@@H]1N2
Product: O/C(Br)=C1/CC[C]N1
Reaction energy: +15.7 kcal/mol

Reactant: O=C(Br)[C@@]12CC[C@@H]1N2
Product: NC1CC=C1C(=O)Br
Reaction energy: -9.9 kcal/mol

Reactant: O=C(Br)[C@@]12CC[C@@H]1N2
Product: NC1(C(=O)Br)C=CC1
Reaction energy: -7.5 kcal/mol

---

Reactant: C/C=C/SP.C=NSCOC
Product: C=CC(CNSCOC)SP
Reaction energy: -17.8 kcal/mol

Reactant: C/C=C/SP.C=NSCOC
Product: CCC(/C=N\SCOC)SP
Reaction energy: -26.4 kcal/mol

---

Reactant: CC(/C=C\SN)=C/C(C)(O)Br
Product: Br.CC(=O)/C=C(C)\C=C/SN
Reaction energy: +6.9 kcal/mol

Reactant: CC(/C=C\SN)=C/C(C)(O)Br
Product: CC(=C/C(O)SN)/C=C(\C)Br
Reaction energy: +4.0 kcal/mol

Reactant: CC(/C=C\SN)=C/C(C)(O)Br
Product: C=C(/C=C\SN)/C=C(\C)Br.O
Reaction energy: +16.2 kcal/mol